Calculated reactions (gas phase, no zero-point energy; machine-learned potential, ±0.6 kcal/mol)

CC(N)(O)CPON

| product | barrier (kcal/mol) | kind |
|---|---|---|
| CC(=O)CPON.N | 39 | loss of ammonia |
| CC(=N)CPON.O | 54 | loss of water |
| CC(N)=O.CPON | 66 |  |
| C.NOPCC(N)=O | 80 | loss of methane |